Calculated start, saddle point and product (gas phase, electronic energies; ±3 kJ/mol)

C=C(C)P1CCCCO1 → C=CCCOP=C(C)C

Start (Å)
C -0.39 1.43 -1.93
C -0.43 0.11 -1.77
C -1.39 -0.77 -2.53
P 0.76 -0.78 -0.73
C -0.34 -1.16 0.72
C -0.53 0.08 1.58
C 0.80 0.53 2.21
C 1.97 0.29 1.27
O 1.58 0.51 -0.09
H 0.32 2.04 -1.39
H -1.06 1.93 -2.62
H -0.86 -1.57 -3.05
H -1.95 -0.19 -3.26
H -2.10 -1.25 -1.86
H -1.29 -1.53 0.33
H 0.10 -1.98 1.29
H -0.91 0.89 0.95
H -1.27 -0.10 2.36
H 0.98 -0.02 3.14
H 0.74 1.58 2.47
H 2.35 -0.73 1.37
H 2.79 0.97 1.47

Saddle point (Å), 211 kJ/mol above the start
C -0.68 1.26 -0.98
C -0.36 0.07 -1.68
C -1.38 -0.62 -2.55
P 0.88 -0.91 -0.98
C -0.25 -1.30 0.76
C -0.45 -0.07 1.43
C 0.77 0.64 1.96
C 2.01 0.20 1.19
O 1.80 0.25 -0.22
H 0.15 1.94 -0.78
H -1.59 1.78 -1.28
H -1.06 -1.62 -2.83
H -1.55 -0.05 -3.47
H -2.34 -0.70 -2.03
H -1.13 -1.87 0.48
H 0.53 -1.95 1.16
H -0.82 0.83 0.17
H -1.42 0.18 1.84
H 0.93 0.44 3.02
H 0.65 1.72 1.86
H 2.32 -0.80 1.49
H 2.85 0.87 1.39

Product (Å), 68 kJ/mol from the start
C -1.04 1.51 -1.84
C -0.34 0.22 -2.17
C -0.62 -0.37 -3.53
P 0.71 -0.61 -1.18
C -0.76 -1.43 2.38
C -0.17 -0.42 3.01
C 1.06 0.32 2.55
C 1.63 -0.12 1.22
O 0.74 0.29 0.18
H -0.76 1.87 -0.86
H -0.80 2.27 -2.58
H -0.06 -1.29 -3.69
H -0.35 0.34 -4.31
H -1.68 -0.58 -3.63
H -1.63 -1.91 2.81
H -0.40 -1.82 1.44
H -2.12 1.36 -1.87
H -0.59 -0.07 3.95
H 1.84 0.21 3.31
H 0.84 1.39 2.49
H 1.77 -1.21 1.19
H 2.60 0.35 1.06

Bond lengths, start to saddle to product (Å; atoms in order): P4-C5 1.86, 2.12, 3.95; C6-H17 1.09, 1.59, 5.55; C1-H17 2.98, 1.24, 1.09